Calculated relative energies of isomers, kcal/mol (gas phase, no zero-point energy; best shapes found; from a machine-learned potential)

isomer,energy
CN1NC(CC(=O)F)SS1,0.0
CN(/N=C/CC(=O)F)SS,2.8 ± 0.7
CN(N/C=C/C(=O)F)SS,4.7 ± 0.7
CN1NC(F)CC(=O)SS1,5.7 ± 0.7

isomer,energy
C=CC(=C)O/C(C=N)=N/C,0.0
C=C1OC(=C=N)N(C)C1C,8.7 ± 0.7
C=CC(=C)OC(=C=N)NC,22.2 ± 0.7

isomer,energy
c1ccc(C[BH-]2C[SH+]2)cc1,0.0
C1=CC2C[BH-]3C[S+]3C2C=C1,14.6 ± 0.7
C1=CC2C(=CC1)C[BH-]1[SH+]C12,16.9 ± 0.7
C1=CCC2(C=C1)C[BH-]1C[S+]12,20.8 ± 0.7
C1=CC2(C=CC1)C[B-]21C[SH+]1,43.7 ± 0.7
SCB1CC12C=CC=CC2,49.1 ± 0.7

isomer,energy
N#CC1=C(O)CC(S)C1,0.0
N=C=C1CC(S)CC1=O,15.8 ± 0.6
CC(=O)C(=C=N)CC=S,29.0 ± 0.6
C=C(O)C(=C=N)CC=S,44.5 ± 0.6

isomer,energy
BO/C(CC)=C(/F)Cl,0.0
CCC1=[O+][BH2-]C1(F)Cl,17.3 ± 0.6
BC(F)(Cl)/C(O)=C/C,26.7 ± 0.6
CC[C@@]1(Cl)[O+]2[BH2-][C@@]21F,37.7 ± 0.6

isomer,energy
C=C(C#N)SSCS,0.0
N=C1SCSCC1=S,3.1 ± 0.6
N#CC(=S)CSCS,6.3 ± 0.6
N=C=C1CSCSS1,6.3 ± 0.6
N=CC(=S)CSC=S,13.0 ± 0.6
C1=NC12CSCSS2,23.8 ± 0.6

isomer,energy
C#CC1(C)CCCO1,0.0
C=CCC=C=C(C)O,7.0 ± 0.3
C#CC(C)(O)CC=C,8.5 ± 0.3
C=CCC1(C)OC1=C,10.7 ± 0.3
C#C[C@@]1(C)C[C@H](C)O1,13.9 ± 0.3

isomer,energy
C=C1[C@@H](C)[C@H](SC)CN1C,0.0
C=C(SC)C(C)/C(C)=N/C,9.2 ± 0.7
C=N[C@@]1(C)[C@H](C)[C@]1(C)SC,19.5 ± 0.7
C=N[C@@]1(C)[C@@H](C)[C@]1(C)SC,19.8 ± 0.7

isomer,energy
O=CC1CCC1,0.0
OCC1=CCC1,14.3 ± 0.2
C1CC2(C1)CO2,20.2 ± 0.2

isomer,energy
CCC=P1=NSC(/N=C\O)=C1,0.0
CCCP12=C=C(/N=C\O)[S+]1[N-]2,4.8 ± 2.2
CCCP(C=C=NC=O)#[N+][S-],19.9 ± 2.2
CCCP(C#C/N=C\O)#[N+][S-],22.7 ± 2.2
C[C@@H]1CP(N=S)#C[C@H]1/N=C\O,59.3 ± 2.2